Lowest calculated barriers found (gas phase, electronic energies; products apart; closed-shell steps only; from a machine-learned potential)

reaction, reaction energy, barrier (kJ/mol)
CC(=O)[C@H]1CC[C@H](C(N)=O)C1=O >> CC(=O)[C@H]1CC[C@H](C(=N)O)C1=O  59 ± 4  201 ± 4
CC(=O)[C@H]1CC[C@H](C(N)=O)C1=O >> CC(=O)[C@H]1CC[C@]1(C=O)C(N)=O  108 ± 4  316 ± 4
CC(=O)[C@H]1CC[C@H](C(N)=O)C1=O >> CC(=O)C1CCC(C(N)=O)=C1O  2 ± 4  319 ± 4
CC(=O)[C@H]1CC[C@H](C(N)=O)C1=O >> CC(=O)C(=C=O)CCCC(N)=O  72 ± 4  334 ± 4
CC(=O)[C@H]1CC[C@H](C(N)=O)C1=O >> CC(=O)/C=C/CC(C=O)C(N)=O  98 ± 4  354 ± 4
CC(=O)[C@H]1CC[C@H](C(N)=O)C1=O >> CC(=O)C1CCCC1=O.N=C=O  77 ± 4  367 ± 4
C=C[C@H]1CC[C@@H](CCO)C1=O >> OCC[C@@H]1CCC2=CCO[C@@H]21  46 ± 2  287 ± 2
C=C[C@H]1CC[C@@H](CCO)C1=O >> C=C[C@H]1CC[C@@H](C=C)C1=O.O  53 ± 2  300 ± 2
C=C[C@H]1CC[C@@H](CCO)C1=O >> C=CC(C=C)C(=O)CCCO  79 ± 2  362 ± 9